Reactions found by calculation (gas phase, no zero-point energy)

reactant: CN(C)/C(C#C[NH:1]C)=[N:2]\N
product: CN(C)C(=C=C=[N:1]C)[NH:2]N
bonds: broken N1–H3; formed N2–H3
barrier: 45.2 ± 0.7 kcal/mol
reaction energy: 1.0 ± 0.7 kcal/mol

reactant: CN(C)/C(=N\N)[C:3]#[C:2][NH:1]C
product: CN(C)/C(=N\N)[C:3]1=[CH:2][N:1]1C
bonds: broken N1–H4; formed N1–C3, C2–H4
barrier: 70.7 ± 0.7 kcal/mol
reaction energy: 32.6 ± 0.7 kcal/mol

---

reactant: CC(C=[O:2])=C(C)[CH3:1]
product: CC(/C(C)=C\[OH:2])=[CH2:1]
bonds: broken C1–H3; formed O2–H3
barrier: 33.1 ± 0.3 kcal/mol
reaction energy: 8.7 ± 0.3 kcal/mol

reactant: CC(=[C:1](C)C)[CH:2]=O
product: CC([CH:1](C)C)=[C:2]=O
bonds: broken C2–H3; formed C1–H3
barrier: 70.5 ± 0.4 kcal/mol
reaction energy: 4.8 ± 0.3 kcal/mol